Lowest calculated barriers found (gas phase, no zero-point energy; relative to separate molecules; products apart, ions in contact; closed-shell steps only)

{
  "reactant": "F[C@@]12C[C@@H]1SCN2",
  "reactions_ev": [
    {
      "product": "C=C1NCSC1F",
      "reaction_energy": -0.4,
      "barrier": 2.07,
      "error": 0.02
    },
    {
      "product": "C=N[C@]1(F)C[C@@H]1S",
      "reaction_energy": 0.53,
      "barrier": 2.14,
      "error": 0.02
    },
    {
      "product": "C1N=C2CC2S1.F",
      "reaction_energy": 1.66,
      "barrier": 2.93,
      "error": 0.02,
      "type": "loss of hydrogen fluoride"
    },
    {
      "product": "C1NC2=C(C2)S1.F",
      "reaction_energy": 2.25,
      "barrier": 3.21,
      "error": 0.02,
      "type": "loss of hydrogen fluoride"
    },
    {
      "product": "FC1=NCSCC1",
      "reaction_energy": -1.03,
      "barrier": 3.47,
      "error": 0.02
    },
    {
      "product": "CC1SCN=C1F",
      "reaction_energy": -1.01,
      "barrier": 3.69,
      "error": 0.02
    }
  ]
}

* * *

{
  "reactant": "CC[C@@H](C(C)C)[C@](C)(F)P",
  "reactions_ev": [
    {
      "product": "CCC(C(C)=P)C(C)C.F",
      "reaction_energy": 0.3,
      "barrier": 2.15,
      "error": 0.03,
      "type": "loss of hydrogen fluoride"
    },
    {
      "product": "CC(F)=P.CCCC(C)C",
      "reaction_energy": 0.76,
      "barrier": 3.78,
      "error": 0.03
    },
    {
      "product": "C.CCC(C(F)=P)C(C)C",
      "reaction_energy": 0.68,
      "barrier": 3.88,
      "error": 0.09,
      "type": "loss of methane"
    },
    {
      "product": "C=CC.CCCC(C)(F)P",
      "reaction_energy": 0.87,
      "barrier": 4.7,
      "error": 0.03,
      "type": "loss of propene"
    }
  ]
}

* * *

{
  "reactant": "CN[C@@H](O)[C@@H](C)/C(C)=C/CO",
  "reactions_ev": [
    {
      "product": "C/C(=C\\CO)C(C)C=O.CN",
      "reaction_energy": 0.57,
      "barrier": 1.7,
      "error": 0.03,
      "type": "loss of methylamine"
    },
    {
      "product": "C/N=C\\C(C)/C(C)=C/CO.O",
      "reaction_energy": 0.57,
      "barrier": 2.39,
      "error": 0.03,
      "type": "loss of water"
    }
  ]
}

* * *

{
  "reactant": "N#CC1(Br)C=C1.O=C(Cl)SS",
  "reactions_ev": [
    {
      "product": "N=C(SSC(=O)Cl)C1(Br)C=C1",
      "reaction_energy": -0.63,
      "barrier": 1.69,
      "error": 0.04,
      "type": "addition"
    },
    {
      "product": "N#C[C@@]1(Br)C[C@@H]1SSC(=O)Cl",
      "reaction_energy": -1.96,
      "barrier": 2.47,
      "error": 0.03,
      "type": "addition"
    }
  ]
}

* * *

{
  "reactant": "CC(=C=O)C#CS",
  "reactions_ev": [
    {
      "product": "CC1=C(C=S)C1=O",
      "reaction_energy": 0.24,
      "barrier": 1.78,
      "error": 0.02
    },
    {
      "product": "CC1=C(O)C1=C=S",
      "reaction_energy": 1.42,
      "barrier": 2.25,
      "error": 0.02
    },
    {
      "product": "C=C1C=C(S)C1=O",
      "reaction_energy": -0.65,
      "barrier": 3.6,
      "error": 0.02
    }
  ]
}

* * *

{
  "reactant": "CC#CC(CCC)OC",
  "reactions_ev": [
    {
      "product": "C=O.CC=C=CCCC",
      "reaction_energy": 0.51,
      "barrier": 2.15,
      "error": 0.02,
      "type": "loss of formaldehyde"
    },
    {
      "product": "C=CC.CC=C=COC",
      "reaction_energy": 1.11,
      "barrier": 2.66,
      "error": 0.02,
      "type": "loss of propene"
    },
    {
      "product": "COC1C=C(C)CCC1",
      "reaction_energy": -1.4,
      "barrier": 3.48,
      "error": 0.02
    },
    {
      "product": "C#CC.CC/C=C/OC",
      "reaction_energy": 1.01,
      "barrier": 3.97,
      "error": 0.02
    },
    {
      "product": "CC#CC.CCCC=O",
      "reaction_energy": 0.04,
      "barrier": 4.28,
      "error": 0.09
    }
  ]
}

* * *

{
  "reactant": "C[C@@H]1N[C@@](CN)(CP)CCO1",
  "reactions_ev": [
    {
      "product": "C=CNC(CN)(CP)CCO",
      "reaction_energy": 0.84,
      "barrier": 2.87,
      "error": 0.03
    },
    {
      "product": "C/C=N\\C(CN)(CP)CCO",
      "reaction_energy": 0.9,
      "barrier": 3.21,
      "error": 0.03
    },
    {
      "product": "C=COCCC(N)(CN)CP",
      "reaction_energy": 0.97,
      "barrier": 3.51,
      "error": 0.03
    },
    {
      "product": "CC(N)OCC/C(=C\\P)CN",
      "reaction_energy": 0.77,
      "barrier": 4.54,
      "error": 0.03
    },
    {
      "product": "C[C@H]1OCC[C@@](C)(CN)N1P",
      "reaction_energy": 0.21,
      "barrier": 5.18,
      "error": 0.03
    }
  ]
}

* * *

{
  "reactant": "C=C=CC(O)=S.FCOC(F)Br",
  "reactions_ev": [
    {
      "product": "C=C/C=C(/O)[S-].FC/[O+]=C(\\F)Br",
      "reaction_energy": 1.47,
      "barrier": 1.99,
      "error": 0.1,
      "type": "hydrogen transfer between molecules"
    },
    {
      "product": "C=C/C=C(/O)[S-].F/C=[O+]/C(F)Br",
      "reaction_energy": 1.86,
      "barrier": 2.46,
      "error": 0.09,
      "type": "hydrogen transfer between molecules"
    },
    {
      "product": "C=C(/C=C(/O)S)C(F)(Br)OCF",
      "reaction_energy": -0.95,
      "barrier": 2.46,
      "error": 0.04,
      "type": "addition"
    },
    {
      "product": "C=C(F)[C@@H](C(O)=S)[C@@H](Br)OCF",
      "reaction_energy": -1.25,
      "barrier": 2.68,
      "error": 0.04
    }
  ]
}